Calculated relative energies of isomers, kJ/mol (gas phase, no zero-point energy; best shapes found; from a machine-learned potential, ±2 kJ/mol)

isomer,energy
C=CSC(=O)C(=O)NC=O,0
C=CSC(=O)C(=O)OC=N,93
C=CSC(=O)C(=O)/C=[NH+]\[O-],286
C=CSC(=O)C(=O)C1NO1,329

isomer,energy
N=C(N)SC/N=C/F,0
C=NC(F)SC(=N)N,30
CC(F)/N=N/C(N)=S,66
NC(=S)NN1CC1F,122
N/C(S)=N\N1CC1F,150
NC1=NN(CCF)S1,156
N=C(S)NN1CC1F,189
N=C([S-])[NH2+]N1CC1F,242

isomer,energy
CC(/C=C\C=O)CC=O,0
C[C@]12C=CO[C@H](O)[C@H]1C2,16
CC(/C=C\O)/C=C\C=O,18
C[C@@H]1C=CO[C@H](O)C=C1,27
C[C@@H]1[C@@H](C=O)[C@H]1/C=C/O,54
C[C@@H]1C=CO[C@@H]2O[C@@H]2C1,78

isomer,energy
CC(C)(S)C1CCCCS1,0
CC(C)(S)/C=C/CCCS,83
C=CCCC(S)C(C)(C)S,89

isomer,energy
N=C1CCOC(=S)S1,0
N#CCCOC(=S)S,3
CC(C#N)OC(=S)S,13
N=C(CC=O)C(=S)S,31
N=C1CC1OC(=S)S,178
O=C(S)SNC1=CC1,208

isomer,energy
N#CC(=O)C(=C=O)CF,0
C=C1C(=O)OC1(F)C#N,12
N#CC1=C(C(=O)F)CO1,37
N#CC(=O)/C(C=O)=C\F,40
N=C1C(=O)C(=C=O)C1F,64
N#CC1=C(CF)C(=O)O1,70
O=C=C1C(=O)[C]NC1F,130